Calculated reaction path (electronic energies, gas phase; ±0.4 kcal/mol)

COC(Cl)C[O-] → COC1CO1.[Cl-] (loss of chloride)

Start (Å)
O 0.74 -1.80 -1.47
C 0.91 -0.48 -1.53
C 0.48 0.11 -0.19
Cl 1.13 1.92 0.04
O -0.87 0.14 -0.04
C -1.29 0.21 1.31
H 0.32 0.07 -2.30
H 1.97 -0.13 -1.67
H 0.98 -0.40 0.64
H -0.93 1.12 1.78
H -0.92 -0.66 1.87
H -2.38 0.20 1.31

Saddle point (Å), 1.4 kcal/mol above the start
O 0.75 -1.78 -1.31
C 0.91 -0.45 -1.55
C 0.44 0.02 -0.22
Cl 1.17 2.12 0.18
O -0.87 0.13 -0.06
C -1.28 0.17 1.29
H 0.27 -0.01 -2.34
H 1.95 -0.10 -1.72
H 1.00 -0.35 0.62
H -0.85 1.04 1.77
H -0.98 -0.74 1.80
H -2.37 0.24 1.28

Product (Å), -21.6 kcal/mol from the start
O 0.81 -1.45 -0.70
C 0.84 -0.49 -1.78
C 0.40 -0.09 -0.46
Cl 1.55 2.11 2.04
O -0.94 0.11 -0.29
C -1.29 0.13 1.09
H 0.09 -0.65 -2.54
H 1.83 -0.23 -2.13
H 1.03 0.47 0.22
H -0.65 0.82 1.64
H -1.20 -0.88 1.52
H -2.33 0.44 1.15

Changing bonds at start, saddle and product (Å; atoms numbered as listed): C3–Cl4 1.94, 2.26, 3.52; O1–C3 2.32, 2.13, 1.44